Computed reactions, easiest found (gas phase, no zero-point energy; closed-shell steps only; from a machine-learned potential)

From CC/C=C/CC=C(C)C
- C=C(C)[C@@H]1CC[C@@H]1CC: barrier 59.9 ± 2.0 kcal/mol, ΔE = +4.2 ± 0.4 kcal/mol
- CCC1=CCC1C(C)C: barrier 103.0 ± 0.4 kcal/mol, ΔE = +6.1 ± 0.4 kcal/mol